Lowest calculated barriers found (gas phase, electronic energies; relative to separate molecules)

C=CN(C)C.CP(C)CC=C=O
1. CC(C(=O)/C=C/P(C)C)N(C)C; energy change -26.8 ± 0.8 kcal/mol; barrier 39.7 ± 0.9 kcal/mol

---

CC(=O)O.O=C=CCB(O)O
1. C=C(O)OC(=O)CCB(O)O; energy change -3.5 ± 0.8 kcal/mol; barrier 45.7 ± 0.8 kcal/mol

---

CC(=O)O.CC(Cl)=C=O
1. CC(=O)OC(=O)C(C)Cl; energy change -29.9 ± 0.6 kcal/mol; barrier 11.3 ± 0.6 kcal/mol
2. C=C(Cl)C(=O)C(C)(O)O; energy change -6.1 ± 0.7 kcal/mol; barrier 47.2 ± 0.6 kcal/mol
3. C=C(Cl)C(=O)OC(C)O; energy change -12.9 ± 0.6 kcal/mol; barrier 49.4 ± 0.6 kcal/mol

---

CC(=O)O.CC([SiH3])=C=O
1. CC(=O)OC(=O)C(C)[SiH3]; energy change -19.1 ± 0.6 kcal/mol; barrier 18.4 ± 0.6 kcal/mol
2. C=C(O)OC(=O)C(C)[SiH3]; energy change 1.6 ± 0.6 kcal/mol; barrier 45.3 ± 0.6 kcal/mol
3. C=C([SiH3])C(=O)OC(C)O; energy change -3.1 ± 0.6 kcal/mol; barrier 51.5 ± 0.6 kcal/mol
4. C=C([SiH3])C(=O)C(C)(O)O; energy change 4.2 ± 0.6 kcal/mol; barrier 56.5 ± 0.6 kcal/mol

---

CC(=O)O.NC(=O)CC=C=O
1. CC(=O)O/C(O)=C\CC(N)=O; energy change -10.4 ± 0.8 kcal/mol; barrier 11.6 ± 0.8 kcal/mol

---

CC(=O)O.O=C=CCC(=O)O
1. CC(=O)OC(=O)CCC(=O)O; energy change -27.8 ± 0.4 kcal/mol; barrier 12.7 ± 0.4 kcal/mol
2. CC(=O)OC(O)(O)CC=C=O; energy change 0.9 ± 0.4 kcal/mol; barrier 14.9 ± 0.5 kcal/mol
3. C=C(O)O/C(O)=C/CC(=O)O; energy change 16.1 ± 0.4 kcal/mol; barrier 37.0 ± 0.4 kcal/mol
4. CC(=O)O/C(O)=C\CC(=O)O; energy change -10.4 ± 0.4 kcal/mol; barrier 44.9 ± 0.5 kcal/mol

---

CC(=O)O.CC=C=O
1. C/C=C(/O)OC(C)=O; energy change -10.2 ± 0.3 kcal/mol; barrier 10.2 ± 0.3 kcal/mol
2. CCC(=O)OC(C)=O; energy change -26.8 ± 0.3 kcal/mol; barrier 13.1 ± 0.3 kcal/mol
3. C=C(O)O/C(O)=C/C; energy change 16.0 ± 0.3 kcal/mol; barrier 36.8 ± 0.3 kcal/mol
4. CC#COC(C)(O)O; energy change 29.8 ± 0.3 kcal/mol; barrier 44.9 ± 0.4 kcal/mol

---

CC(=O)O.O=C=CCc1ccco1
1. CC(=O)OC(=O)CCc1ccco1; energy change -27.2 ± 0.5 kcal/mol; barrier 14.1 ± 0.5 kcal/mol
2. CC(=O)O[C@@H]1C=CO[C@H]1CC=C=O; energy change 0.9 ± 0.5 kcal/mol; barrier 40.5 ± 0.5 kcal/mol

---

C#CCC(C)=C=O.CC(=O)O
1. C#CC/C(C)=C(\O)OC(C)=O; energy change -12.6 ± 0.4 kcal/mol; barrier 8.4 ± 0.4 kcal/mol
2. CC(=O)O/C=C/CC(C)=C=O; energy change -26.4 ± 0.4 kcal/mol; barrier 37.7 ± 0.5 kcal/mol
3. CC(=C=O)C=C=COC(C)O; energy change 6.2 ± 0.4 kcal/mol; barrier 60.1 ± 0.5 kcal/mol

---

C=CC(C)=C=O.CC(=O)O
1. C=CC(C)C(=O)OC(C)=O; energy change -21.3 ± 0.4 kcal/mol; barrier 16.3 ± 0.4 kcal/mol
2. C=CC(C)C(=O)OC(=C)O; energy change -0.6 ± 0.4 kcal/mol; barrier 45.6 ± 0.4 kcal/mol
3. C=C(O)OCCC(C)=C=O; energy change 18.7 ± 0.4 kcal/mol; barrier 56.8 ± 0.4 kcal/mol

---

CC(=O)O.NCCC=C=O
1. CC(=O)O/C(O)=C/CCN; energy change -13.1 ± 0.7 kcal/mol; barrier 9.0 ± 0.7 kcal/mol
2. CC(=O)OC(=O)CCCN; energy change -26.4 ± 0.7 kcal/mol; barrier 13.5 ± 0.7 kcal/mol
3. C=C(O)OC(=O)CCCN; energy change -8.6 ± 0.7 kcal/mol; barrier 42.8 ± 0.7 kcal/mol

---

CC(=O)O.NCC=C=O
1. CC(=O)O/C(O)=C\CN; energy change -8.8 ± 0.6 kcal/mol; barrier 10.0 ± 0.6 kcal/mol
2. CC(=O)OC(=O)CCN; energy change -27.2 ± 0.6 kcal/mol; barrier 13.2 ± 0.6 kcal/mol
3. CC(=O)C(CN)C(=O)O; energy change -27.6 ± 0.6 kcal/mol; barrier 38.9 ± 0.6 kcal/mol
4. CC(O)(O)OC#CCN; energy change 31.9 ± 0.6 kcal/mol; barrier 45.9 ± 0.7 kcal/mol